Calculated reactions and barriers (gas phase, electronic energies; relative to separate molecules; ±2 kJ/mol)

COC(C=[CH2:4])=[CH2:3].C[C:1](/C=C/CO)=[O:2] → COC1=C[CH2:4][C:1](C)(/C=C/CO)[O:2][CH2:3]1 ([4+2] cycloaddition): formed C1–C4, O2–C3; barrier 153 kJ/mol, ΔE -70 kJ/mol